Loss of water, calculated reaction energy (gas phase, no zero-point energy; products apart; closed-shell steps only; from a machine-learned potential, ±0.6 kcal/mol)

(reaction energy; kcal/mol)
- C[C@H](CO)[C@H](C)N(C)O → C/N=C(\C)C(C)CO.O: -29.0
- NC[C@@H]1OC(=S)N[C@H]1O → NCC1C=NC(=S)O1.O: 22.7
- CCOC(C)CCO → C=CC(C)OCC.O: 14.1
- C=CC(O)OC(=C)CN → C=C=COC(=C)CN.O: 33.2